Isomers by computed energy, kJ/mol (gas phase, electronic energies; best shapes found; ±1.8 kJ/mol)

| isomer | energy |
|---|---|
| BC(=C)/C=C\C | 0 |
| C=C1BC(C)C1 | 12 |
| BC(=C)CC=C | 13 |
| C=C(C)/B=C/C | 31 |